Easiest reactions found, calculated (gas phase, no zero-point energy; reactants and products apart; closed-shell steps only)

C=C1CC(O)(O)CC1=O
  C=C1CC(=O)CC1=O.O   activation energy 46.1 ± 0.4 kcal/mol, ΔE 9.4 ± 0.4 kcal/mol
  C=C(C)C(=O)CC(=O)O   activation energy 55.3 ± 0.4 kcal/mol, ΔE -8.1 ± 0.4 kcal/mol
  C=C1CC(O)=CC1=O.O   activation energy 62.2 ± 0.5 kcal/mol, ΔE 9.8 ± 0.4 kcal/mol
  C=C(CC(=O)O)C(C)=O   activation energy 70.9 ± 0.4 kcal/mol, ΔE -9.8 ± 0.4 kcal/mol
  C=C1CC(O)(O)C=C1O   activation energy 75.5 ± 0.4 kcal/mol, ΔE 9.1 ± 0.4 kcal/mol

CC(=C=S)C(O)CCl
  CC(=C=S)CC=O.Cl   activation energy 45.8 ± 0.6 kcal/mol, ΔE 9.4 ± 0.6 kcal/mol
  CC#CS.O=CCCl   activation energy 46.0 ± 0.6 kcal/mol, ΔE 30.5 ± 0.6 kcal/mol
  CC#CS.O/C=C\Cl   activation energy 53.5 ± 0.6 kcal/mol, ΔE 34.5 ± 0.6 kcal/mol
  CC1=C(S)OC1CCl   activation energy 59.4 ± 0.6 kcal/mol, ΔE 9.8 ± 0.6 kcal/mol
  CC=C=S.O=CCCl   activation energy 62.3 ± 0.6 kcal/mol, ΔE 19.0 ± 0.6 kcal/mol
  C=C(O)C(C)=C=S.Cl   activation energy 63.9 ± 0.6 kcal/mol, ΔE 11.2 ± 0.6 kcal/mol
  CC(=C=S)/C=C\Cl.O   activation energy 70.8 ± 0.6 kcal/mol, ΔE 12.7 ± 0.6 kcal/mol
  C[C@@H]1C(=S)O[C@H]1CCl   activation energy 72.1 ± 0.6 kcal/mol, ΔE -10.1 ± 0.6 kcal/mol
  CC(=C=S)C=O.CCl   activation energy 90.1 ± 0.6 kcal/mol, ΔE 9.4 ± 0.6 kcal/mol

N=C(CBr)OCC(F)(F)F
  N#CCBr.OCC(F)(F)F   activation energy 65.6 ± 0.7 kcal/mol, ΔE 14.3 ± 0.7 kcal/mol
  N=C(Br)COCC(F)(F)F   activation energy 76.5 ± 0.7 kcal/mol, ΔE 11.2 ± 0.7 kcal/mol
  F.N=C(CBr)OC=C(F)F   activation energy 81.1 ± 0.7 kcal/mol, ΔE 35.1 ± 0.7 kcal/mol
  N=C=CBr.OCC(F)(F)F   activation energy 81.8 ± 0.7 kcal/mol, ΔE 40.4 ± 0.7 kcal/mol
  N=C(CBr)OC(F)(F)CF   activation energy 92.8 ± 0.7 kcal/mol, ΔE 7.8 ± 0.7 kcal/mol

N[C@@]12CC[C@]1(F)CO2
  C=C(F)CCC(N)=O   activation energy 42.7 ± 0.6 kcal/mol, ΔE -39.5 ± 0.6 kcal/mol
  C=O.NC1=C(F)CC1   activation energy 43.5 ± 0.6 kcal/mol, ΔE 18.4 ± 0.6 kcal/mol
  N=C1CCC1(F)CO   activation energy 56.7 ± 0.6 kcal/mol, ΔE -9.0 ± 0.6 kcal/mol
  CCC1(F)COC1=N   activation energy 74.4 ± 0.6 kcal/mol, ΔE -15.1 ± 0.6 kcal/mol
  F.NC12CCC1=CO2   activation energy 80.6 ± 0.6 kcal/mol, ΔE 41.6 ± 0.6 kcal/mol

COCC(=N)OCOC(F)(F)F
  C=C(N)OCOC(F)(F)F.C=O   activation energy 64.7 ± 0.8 kcal/mol, ΔE 22.2 ± 0.8 kcal/mol
  COCC#N.OCOC(F)(F)F   activation energy 66.6 ± 0.8 kcal/mol, ΔE 11.2 ± 0.8 kcal/mol
  CO[C@@H]1N[C@@H]1OCOC(F)(F)F   activation energy 86.9 ± 0.9 kcal/mol, ΔE 26.5 ± 0.8 kcal/mol

COC(=O)COC(=N)Cc1ccc(C)cc1
  COC(=O)COC#N.Cc1ccc(C)cc1   activation energy 105.5 ± 1.1 kcal/mol, ΔE 32.2 ± 1.1 kcal/mol

CC(=C=N)CBr.O/C=C\P
  C[C@@](C#N)(CBr)[C@@H](P)CO   activation energy 29.8 ± 0.7 kcal/mol, ΔE -38.3 ± 0.7 kcal/mol
  CC(CBr)C(=N)O/C=C\P   activation energy 31.7 ± 0.7 kcal/mol, ΔE -30.9 ± 0.7 kcal/mol
  C[C@@H](CBr)C(=N)[C@H](P)C=O   activation energy 32.2 ± 0.7 kcal/mol, ΔE -37.2 ± 0.7 kcal/mol
  C[C@@H](CBr)C(=N)[C@@H](O)C=P   activation energy 33.0 ± 0.7 kcal/mol, ΔE -28.3 ± 0.7 kcal/mol

O=C(CBr)C1=NS1
  O=C(CBr)N=C=S   activation energy 26.8 ± 2.1 kcal/mol, ΔE -47.9 ± 0.5 kcal/mol
  O=C1CN=C1SBr   activation energy 59.5 ± 2.1 kcal/mol, ΔE -17.2 ± 0.5 kcal/mol
  O/C(=C/Br)C1=NS1   activation energy 69.5 ± 0.5 kcal/mol, ΔE 6.7 ± 0.5 kcal/mol